Computed reactions and their energies (gas phase, electronic energies; from a machine-learned potential, ±0.5 kcal/mol)

Reactant: CN(C)[Si]1(C)CO1
Product: C[N+]1(C)C[Si]1(C)[O-]
Reaction energy: 0.6 kcal/mol

Reactant: CN(C)[Si]1(C)CO1
Product: C=[Si](CO)N(C)C
Reaction energy: 40.8 kcal/mol

Reactant: CN(C)[Si]1(C)CO1
Product: C=[Si](OC)N(C)C
Reaction energy: 12.8 kcal/mol